Calculated reaction energies (electronic energies, gas phase; products apart, ions in contact; closed-shell steps only)

{"reactant": "CCC(C)[SiH2]N", "reactions_kcal_mol": [{"product": "CC[C-](C)[SiH2][NH3+]", "reaction_energy": 55.6, "error": 0.4, "type": "[1,3] hydrogen shift"}, {"product": "CCCC.N=[SiH2]", "reaction_energy": 49.2, "error": 0.4}, {"product": "C[C@@H]1CC[Si@@H]1N.[H][H]", "reaction_energy": 27.4, "error": 0.4, "type": "loss of hydrogen"}, {"product": "C[C@@H]1[C@@H](C)[SiH]1N.[H][H]", "reaction_energy": 45.3, "error": 0.4, "type": "loss of hydrogen"}, {"product": "C.C/C=C/[SiH2]N", "reaction_energy": 15.8, "error": 0.4, "type": "loss of methane"}]}
{"reactant": "CC1=C(CF)[C@@H](N)C[C@@H]1O", "reactions_kcal_mol": [{"product": "C/C(C=O)=C(\\CF)C(C)N", "reaction_energy": 8.9, "error": 0.7}, {"product": "C/C=C(\\CF)C(N)CC=O", "reaction_energy": 10.0, "error": 0.7}, {"product": "C/C(=C\\CF)C(O)CC=N", "reaction_energy": 16.1, "error": 0.7}]}
{"reactant": "COC/[O+]=C(C)/C=C/c1ccc(Cl)cc1", "reactions_kcal_mol": [{"product": "C/[O+]=C(C)/C=C/c1ccc(Cl)cc1.C=O", "reaction_energy": 7.0, "error": 1.1, "type": "loss of formaldehyde"}]}
{"reactant": "CC[C@@H](C)[C@]1(C)NC=NS1", "reactions_kcal_mol": [{"product": "CCC(C)/C(C)=[NH+]\\C=N/[S-]", "reaction_energy": 34.6, "error": 0.7, "type": "ring opening"}, {"product": "CC[C@@H](C)[C@@](C)(S)NC#N", "reaction_energy": 3.6, "error": 0.7}]}
{"reactant": "C=CC(C)(C)C(=C)N=C", "reactions_kcal_mol": [{"product": "C=C=NCCC=C(C)C", "reaction_energy": 2.0, "error": 0.6, "type": "[3,3] sigmatropic shift"}, {"product": "C=C=NC.C=CC(=C)C", "reaction_energy": 25.4, "error": 0.6}, {"product": "C#C.C=NC(C)=C(C)C", "reaction_energy": 35.9, "error": 0.6, "type": "loss of acetylene"}, {"product": "C=N[C@@]12CC[C@@H]1C2(C)C", "reaction_energy": 9.7, "error": 0.6}, {"product": "C#CN=C.CC=C(C)C", "reaction_energy": 39.8, "error": 0.6}, {"product": "C=C=C(C)C.C=C=NC", "reaction_energy": 38.6, "error": 0.6}]}
{"reactant": "COC(Cl)NN(C)C", "reactions_kcal_mol": [{"product": "CO/C=N/N(C)C.Cl", "reaction_energy": 7.0, "error": 0.6, "type": "loss of hydrogen chloride"}, {"product": "CCl.CN(C)NC=O", "reaction_energy": -5.8, "error": 0.6, "type": "loss of chloromethane"}, {"product": "CO[C-](Cl)N[NH+](C)C", "reaction_energy": 60.5, "error": 0.6, "type": "[1,3] hydrogen shift"}, {"product": "CN(C)/N=C/Cl.CO", "reaction_energy": 17.8, "error": 0.6, "type": "loss of methanol"}, {"product": "C=NC.COC(N)Cl", "reaction_energy": -4.1, "error": 0.6}]}